Computed reactions, easiest found (gas phase, no zero-point energy; closed-shell steps only; machine-learned potential)

CC=C=C1CCC2CN12

| product | reaction energy (kcal/mol) | barrier (kcal/mol) | kind |
|---|---|---|---|
| C/C=C/C1=NCC=CC1 | -37.6 ± 0.6 | 57.5 ± 0.7 |  |
| CC#CC1=NC(C)CC1 | -25.5 ± 0.6 | 66.2 ± 0.6 |  |
| CC=C=C1CCCC=N1 | -21.1 ± 0.6 | 67.7 ± 2.1 |  |
| C/C=C/[C-]1CCC2C=[N+]12 | 37.5 ± 0.7 | 70.4 ± 0.6 | [1,4] hydrogen shift |
| C/C=C1/CC2CCC1=N2 | 37.0 ± 2.1 | 71.6 ± 2.1 | [1,3] shift of a group |
| C/C=C/[C@]12C[C@H]1[C@@H]1CN12 | 13.3 ± 0.6 | 93.6 ± 2.1 |  |
| C/C=C/[C@]12CC[C@@H]3[C@@H]1N32 | -9.4 ± 0.6 | 106.0 ± 0.6 |  |